Computed barriers and reaction energies (gas phase, electronic energies; relative to the pair in contact; products in contact; machine-learned potential, ±0.4 kcal/mol)

CC[CH:2]1N[CH2:1]1.[NH4+:3]>>CC/[CH:2]=[NH+]/[CH3:1].[NH3:3]
broken C1–C2, N3–H4; formed C1–H4
barrier 20.3 kcal/mol, energy change -36.6 kcal/mol

CC[CH:2]1C[NH:1]1.[NH4+:3]>>CC[CH:2]1C[NH2+:1]1.[NH3:3]
broken C2–H4, N3–H5; formed N1–H4, C2–H5
barrier 43.3 kcal/mol, energy change -30.5 kcal/mol